Easiest reactions found, calculated (electronic energies, gas phase; reactants and products apart; ±0.6 kcal/mol)

reaction, barrier, reaction energy (kcal/mol)
CCNC(N)=S.Cn1oc(N)nc1=S>>CCNC(=N)SC1(N)NC(=S)N(C)O1,16.5,5.0
CCC(Cl)(C=O)CO>>C=O.CC/C(Cl)=C\O,41.3,31.4
CCC(Cl)(C=O)CO>>CC[C@@]1(Cl)CO[C@H]1O,53.3,12.1
CCC(Cl)(C=O)CO>>C/C=C(/C=O)CO.Cl,53.5,14.9
CCC(Cl)(C=O)CO>>C=C.O/C=C(\Cl)CO,66.5,35.3
CCC(Cl)(C=O)CO>>CCC(=C=O)CO.Cl,70.0,20.6
CCC(Cl)(C=O)CO>>C=O.CC/C(Cl)=C/O,71.2,26.9
C#CC(C)(F)CC=O>>C=COC=C=C(C)F,49.5,16.4
C#CC(C)(F)CC=O>>C#C/C(C)=C\C=O.F,57.0,6.0
C#CC(C)(F)CC=O>>C#CC(=C)CC=O.F,58.4,11.8
C#CC(C)(F)CC=O>>C=C=C(C)F.C=C=O,63.9,22.2
C#CC(C)(F)CC=O>>CC(=C=CF)CC=O,63.9,2.1
C#CC(C)(F)CC=O>>C#CC(C)(F)/C=C/O,69.4,7.6
C#CC(C)(F)CC=O>>CC1(F)C=COC=C1,78.8,-27.9
C#CC(C)(F)CC=O>>C=C1[C@@H](C=O)[C@]1(C)F,86.7,4.3
C#CC(C)(F)CC=O>>C=C1[C@@H](C=O)[C@@]1(C)F,87.6,3.5